[1,3] hydrogen shift, calculated (gas phase, electronic energies; closed-shell steps only; ±0.7 kcal/mol)

(reaction energy; kcal/mol)
C=C(N)N(CCl)COCCC>>CCCOCN(CCl)C(C)=N  -8
COCC1CCOSC1=S>>COCC1=C(S)SOCC1  6
C/C(O)=C1/CCC(C)C1>>CC(=O)[C@H]1CC[C@H](C)C1  -9
N[C@H]1C(Cl)=NNC[C@@H]1O>>[NH3+]C1C(Cl)=NNC[C-]1O  70
CCC(C)(C)CCC(N)=S>>CCC(C)(C)C/C=C(\[NH3+])[S-]  38
C=C(N)CNOC(C)C>>C=C([NH3+])[CH-]NOC(C)C  64